Calculated start, saddle point and product (gas phase, electronic energies; machine-learned potential, ±3 kJ/mol)

C/C=C/OC(C)(O)CS → CC(=O)CS.CCC=O

21
reactant, positions in Å
C -1.02 -3.15 -0.07
C -0.33 -1.88 -0.45
C 0.34 -1.15 0.43
O 1.04 0.00 0.15
C 0.36 1.19 -0.30
C 1.31 1.86 -1.26
O -0.82 0.93 -0.98
C 0.10 2.08 0.92
S -1.20 1.48 2.02
H -0.86 -3.39 0.98
H -0.65 -3.99 -0.67
H -2.10 -3.09 -0.25
H -0.39 -1.54 -1.48
H 0.45 -1.47 1.46
H 2.27 2.02 -0.77
H 0.91 2.81 -1.59
H 1.46 1.21 -2.12
H -1.48 0.68 -0.33
H -0.25 3.06 0.57
H 1.03 2.22 1.48
H -0.52 0.44 2.51

21
transition state, 125 kJ/mol above the reactant
C -1.32 -2.81 -0.34
C -0.36 -1.67 -0.51
C 0.36 -1.17 0.57
O 1.14 -0.17 0.47
C 0.18 1.30 -0.26
C 1.20 1.69 -1.29
O -0.93 0.82 -0.66
C 0.18 2.14 1.00
S -0.77 1.48 2.38
H -1.62 -2.91 0.70
H -0.88 -3.76 -0.65
H -2.23 -2.66 -0.93
H 0.09 -1.54 -1.49
H 0.10 -1.52 1.58
H 2.19 1.79 -0.86
H 0.90 2.65 -1.73
H 1.22 0.94 -2.08
H -0.91 -0.40 -0.56
H -0.29 3.09 0.74
H 1.20 2.35 1.32
H 0.20 0.67 2.83

21
product, -25 kJ/mol relative to the reactant
C -0.37 -3.33 -0.38
C -0.23 -1.81 -0.45
C 0.14 -1.23 0.88
O 1.05 -0.45 1.07
C -0.37 1.83 -0.27
C 0.49 1.91 -1.51
O -1.40 1.19 -0.25
C 0.17 2.59 0.92
S -0.69 2.35 2.48
H -1.10 -3.62 0.38
H 0.58 -3.80 -0.13
H -0.71 -3.72 -1.33
H 0.52 -1.50 -1.18
H -0.49 -1.56 1.73
H 1.39 1.31 -1.32
H 0.81 2.93 -1.70
H -0.04 1.51 -2.36
H -1.18 -1.35 -0.72
H 0.10 3.66 0.69
H 1.23 2.36 1.03
H -0.27 1.09 2.66

Changing bonds at start, saddle and product (Å; atoms numbered as listed): O4–C5 1.44, 1.90, 3.00; O7–H18 0.97, 1.23, 2.60; C2–H18 2.81, 1.38, 1.09